Isomers, calculated energies in kcal/mol (electronic energies, gas phase; best shapes found; machine-learned potential)

C[C@@H]1OC(=O)[C@H](N)CS1  0.0
C=CSCC(N)C(=O)O  7.7 ± 0.6
CSC(C)OC(=O)C=N  12.2 ± 0.6

---

C=CCC(=O)CC  0.0
CC/C=C/CC=O  5.3 ± 0.3
CCC1C=CCO1  5.5 ± 0.3
C/C=C/C=C\CO  13.0 ± 0.3
C[C@@H]1[C@H]2CCO[C@@H]12  16.0 ± 0.3